Isomers, calculated energies in kcal/mol (gas phase, no zero-point energy; best shapes found)

| isomer | energy |
|---|---|
| C=C=C(CO)C(C)=N | 0.0 |
| C#C/C(CO)=C(/C)N | 4.2 ± 0.6 |
| C=C=C(CO)C(=C)N | 7.9 ± 0.6 |

---

| isomer | energy |
|---|---|
| C[C@H]1C[C@@]2(C)CCC=C2O1 | 0.0 |
| C=CCC(C)(C)C(=O)C=C | 15.6 ± 0.4 |
| C=C=C1OC(C)CC1(C)C | 26.0 ± 0.4 |

---

| isomer | energy |
|---|---|
| C=C1CPCC(C)C1=O | 0.0 |
| CC1=C(O)C2(C)CP2C1 | 3.4 ± 0.7 |
| C=C1CPCC(C)=C1O | 5.0 ± 0.7 |
| C=C1CC(P)C(C)=C1O | 10.9 ± 0.7 |
| C=C1CP2C[C@H](C)[C@]12O | 22.4 ± 0.7 |
| CC12CPCC(=C1O)C2 | 45.5 ± 0.7 |

---

| isomer | energy |
|---|---|
| C=C1CC=C(N)C=C1F | 0.0 |
| C=CC(=N)/C=C(\F)C=C | 19.5 ± 0.6 |
| C=C1[C@H]2C(N)=CC[C@@]12F | 29.7 ± 0.6 |
| C=C=C(F)/C=C(/N)C=C | 38.6 ± 0.6 |

---

| isomer | energy |
|---|---|
| CCC(C#N)C#N | 0.0 |
| C=C/C(N)=C\C#N | 7.5 ± 0.5 |
| C[C@H]1C(=N)[C@@H]1C#N | 32.7 ± 0.5 |

---

| isomer | energy |
|---|---|
| CC(/N=C/C=O)NC=O | 0.0 |
| CC(NC=O)N1C=CO1 | 56.0 ± 0.6 |
| CC(NC=O)N1[C]CO1 | 81.8 ± 0.6 |

---

| isomer | energy |
|---|---|
| C=C/C(=C/C#N)OC | 0.0 |
| C=C1[C@H](C#N)[C@@H]1OC | 28.7 ± 0.6 |
| C#CC(C=C=N)OC | 50.7 ± 0.6 |
| C=C1N=C=CC1OC | 77.1 ± 2.1 |

---

| isomer | energy |
|---|---|
| C=C(C)CC | 0.0 |
| C/C=C/CC | 1.0 ± 0.2 |
| C=CC(C)C | 2.0 ± 0.2 |
| C=CCCC | 3.2 ± 0.2 |
| C[C@H]1C[C@@H]1C | 7.4 ± 0.2 |

---

| isomer | energy |
|---|---|
| C/N=C(/CN)C(=O)C(=S)OC | 0.0 |
| C/N=C1/CNC1(O)C(=S)OC | 7.5 ± 0.8 |
| C/N=C1/CNSC(OC)=C1O | 9.2 ± 0.8 |
| C/N=C(/C=N)C(=O)C(S)OC | 10.2 ± 0.8 |
| C=N[C@]1(CN)O[C@H]1C(=S)OC | 22.8 ± 0.8 |

---

| isomer | energy |
|---|---|
| N=C(F)C(=O)CO | 0.0 |
| N=C(F)/C(O)=C\O | 0.6 ± 0.5 |
| NC1(F)OCC1=O | 8.9 ± 0.5 |
| O=C1[C@H](O)N[C@H]1F | 16.1 ± 0.5 |
| N=C(F)C1(O)CO1 | 16.2 ± 0.5 |
| OCC1(O)N=C1F | 36.4 ± 0.5 |